Loss of ethane, calculated barrier and reaction energy (gas phase, no zero-point energy; products apart; closed-shell steps only; ±2 kJ/mol)

(barrier, reaction energy; kJ/mol)
C=C/C(S)=N/C(=S)CC → C=CC(=S)N=C=S.CC: 250, 35
CCCC(S)(S)CC → CC.CCCC(=S)S: 320, 53
CCC(N)(N)C[SiH2]C → CC.C[SiH2]CC(=N)N: 368, 24
CCC(C)(O)CC(=O)OO → CC.CC(=O)CC(=O)OO: 376, 61
CCC(N)(N)C[SiH2]C → CC.C[SiH2]C=C(N)N: 379, 48
C=C=CCC(C)(N)CC → C=C=CCC(C)=N.CC: 418, 65
CC[C@H](N)[C@@H](C)CCl → CC.CC(C=N)CCl: 428, 74
CCC(N)(CC#N)C1CSC1 → CC.N#CCC(=N)C1CSC1: 429, 83